Calculated reactions and barriers (electronic energies, gas phase; products apart; closed-shell steps only)

C[CH:1]1C=C1SC(=[S:2])[CH2:3][Cl:4] → C[C:1]1([Cl:4])C=C1SC([SH:2])=[CH2:3] (rearrangement): broken C1–H5, C3–Cl4; formed C1–Cl4, S2–H5; barrier 42.9 ± 0.8 kcal/mol   reaction energy -0.6 ± 0.6 kcal/mol

CC1C([S:2]C(=[S:3])[CH2:4]Cl)=[CH:1]1 → CC1[C-]([S+:2]2/C(=[CH:4]\Cl)[S:3]2)[CH2:1]1 (rearrangement): broken C4–H5; formed C1–H5, S2–S3; barrier 49.3 ± 0.7 kcal/mol   reaction energy 14.9 ± 0.6 kcal/mol

C[CH:1]1C=[C:2]1[S:3][C:4](=S)CCl → C[CH:1](C=[C:2]=[S:3])[C:4](=S)CCl (rearrangement): broken C1–C2, S3–C4; formed C1–C4; barrier 51.9 ± 0.6 kcal/mol   reaction energy -26.6 ± 0.6 kcal/mol

CC1C=C1SC(=[S:1])[CH2:2]Cl → CC1C=C1S/C([SH:1])=[CH:2]\Cl ([1,3] hydrogen shift): broken C2–H3; formed S1–H3; barrier 56.8 ± 0.6 kcal/mol   reaction energy 7.8 ± 0.6 kcal/mol

C[CH:1]1C=C1[S:2][C:3](=S)CCl → C[C:1]1=CC1=[S:2].S=[CH:3]CCl (fragmentation): broken C1–H4, S2–C3; formed C3–H4; barrier 59.2 ± 0.6 kcal/mol   reaction energy 14.9 ± 0.6 kcal/mol

---

C/C(=N\[SiH3])[C:1](C)([CH3:2])[F:3] → C/C(=N\[SiH3])[C:1](C)=[CH2:2].[FH:3] (loss of hydrogen fluoride): broken C1–F3, C2–H4; formed F3–H4; barrier 60.0 ± 0.6 kcal/mol   reaction energy 15.3 ± 0.6 kcal/mol

C/C(=N\[SiH3:1])[C:2](C)(C)[F:3] → CC(N=[SiH2:1])=[C:2](C)C.[FH:3] (loss of hydrogen fluoride): broken Si1–H4, C2–F3; formed F3–H4; barrier 86.3 ± 0.7 kcal/mol   reaction energy 33.9 ± 0.6 kcal/mol

C/[C:1](=N\[SiH3])[C:2](C)(F)[CH3:3] → C/[CH:1]=N/[SiH3].C[C:2](F)=[CH2:3] (fragmentation): broken C1–C2, C3–H4; formed C1–H4; barrier 87.1 ± 2.1 kcal/mol   reaction energy 28.2 ± 0.6 kcal/mol